Hydrogen transfer between molecules, calculated barrier and reaction energy (gas phase, electronic energies; relative to separate molecules; products in contact; closed-shell steps only; from a machine-learned potential)

(barrier, reaction energy; kcal/mol)
C/C(N)=C\O.O=C(S)OCBr | CC(=[NH2+])CO.O=C([S-])OCBr | 4 ± 1 | -12 ± 1
Cc1o[nH][nH]sc1F.N=C1SCC1=O | CC1=C(F)S[NH+]=NO1.NC1=C([O-])CS1 | 23 ± 1 | +7 ± 1
C/C=C(\Br)NC.C=C(CO)N=N | C=C(CO)N=[N-].CC/C(Br)=[NH+]\C | 42 ± 1 | +31 ± 2
FC(CP)CS.ON=C=S | FC(C=[SH+])CP.O/N=C\[S-] | 47 ± 2 | +44 ± 2
C=C(S)C(O)P.CC1(S)NN1 | CC(=[SH+])C(O)P.CC1(S)[N-]N1 | 50 ± 2 | +41 ± 2
C=CP(F)C=O.Cc1ccns1 | C/C=P(\F)=C/[O-].Cc1cc#[n+]s1 | 69 ± 2 | +66 ± 2